Lowest calculated barriers found (electronic energies, gas phase; reactants and products apart; closed-shell steps only; from a machine-learned potential)

# C=C=NC#CC

| product | barrier (kJ/mol) | reaction energy (kJ/mol) | kind |
|---|---|---|---|
| C=C=C1N=C1C | 281 ± 2 | +50 ± 2 |  |
| C#CN=C=CC | 301 ± 2 | +17 ± 2 | [1,5] hydrogen shift |
| C=C=N[C]C=C | 306 ± 2 | +81 ± 2 | [1,2] hydrogen shift |
| C=C=C=NC=C | 308 ± 2 | -10 ± 2 | [1,5] hydrogen shift |

# N=C[C@H]1[C@@H]2C(=O)[C@H]12

| product | barrier (kJ/mol) | reaction energy (kJ/mol) | kind |
|---|---|---|---|
| C#N.O=C1C=CC1 | 166 ± 2 | -55 ± 2 | loss of hydrogen cyanide |
| O=c1cccc[nH]1 | 224 ± 2 | -315 ± 2 |  |

# NCCC(=C=O)C(O)=S

| product | barrier (kJ/mol) | reaction energy (kJ/mol) | kind |
|---|---|---|---|
| NCCC(=C=O)C(=O)S | 123 ± 3 | +1 ± 3 | [1,3] hydrogen shift |
| NCCC#CO.O=C=S | 229 ± 3 | +118 ± 3 |  |
| NCCC=C=O.O=C=S | 235 ± 3 | -5 ± 3 |  |

# C#CC(O)(NC)C(=C)N

| product | barrier (kJ/mol) | reaction energy (kJ/mol) | kind |
|---|---|---|---|
| C#CC(=O)C(=C)N.CN | 151 ± 3 | +31 ± 3 | loss of methylamine |
| C#C.C=C(N)C(=O)NC | 187 ± 3 | -26 ± 3 | loss of acetylene |
| C#C/C(O)=C(\C)N.C=N | 228 ± 3 | +53 ± 3 |  |
| C#C/C(=N/C)C(=C)N.O | 232 ± 3 | +45 ± 3 | loss of water |

# COCC(=O)NCS

| product | barrier (kJ/mol) | reaction energy (kJ/mol) | kind |
|---|---|---|---|
| C=S.COCC(=N)O | 157 ± 2 | +147 ± 2 |  |
| C=S.COCC(N)=O | 206 ± 2 | +96 ± 2 |  |
| C=NC(=O)COC.S | 259 ± 2 | +140 ± 2 | loss of hydrogen sulfide |
| CO/C=C(/O)NCS | 294 ± 2 | +118 ± 2 | [1,3] hydrogen shift |
| CN(CS)C(=O)CO | 363 ± 2 | -7 ± 2 |  |
| COC.O=C=NCS | 453 ± 2 | +97 ± 2 |  |

# CCC1CC2=C1CC2

| product | barrier (kJ/mol) | reaction energy (kJ/mol) | kind |
|---|---|---|---|
| C=C1CC/C1=C\CC | 114 ± 1 | -170 ± 1 | ring opening |
| C=C1CC(CC)C1=C | 119 ± 1 | -170 ± 1 | ring opening |
| C=C1CC/C1=C/CC | 129 ± 1 | -168 ± 1 | ring opening |

# CC(=O)OCNC(=O)COS(=O)(=O)O

| product | barrier (kJ/mol) | reaction energy (kJ/mol) | kind |
|---|---|---|---|
| CC(=O)OCN1C(=O)COS1(=O)(O)O | 245 ± 4 | +186 ± 4 |  |
| CC(=O)OC=N.O=S(=O)(O)OC[C]O | 454 ± 4 | +352 ± 4 |  |
| COCNC(=O)COS(=O)(=O)O.[C-]#[O+] | 459 ± 4 | +92 ± 4 | loss of carbon monoxide |

# C=N/C(C)=C(/F)C#CF

| product | barrier (kJ/mol) | reaction energy (kJ/mol) | kind |
|---|---|---|---|
| CC1=NCC(F)=C=C1F | 90 ± 3 | -78 ± 3 | ring closure (ring of 6) |
| CC1=NCC1(F)C#CF | 152 ± 3 | +8 ± 3 | ring closure (ring of 4) |
| C=NC(=C)C(F)=C=CF | 266 ± 3 | -50 ± 3 | [1,5] hydrogen shift |

# O[C@H]1C[C@@H]2C[C@@]1(O)[C@@H]2O

| product | barrier (kJ/mol) | reaction energy (kJ/mol) | kind |
|---|---|---|---|
| C[C@H]1C[C@H](O)C(=O)[C@@H]1O | 316 ± 2 | -69 ± 2 |  |
| O=C[C@]1(O)CCC[C@@H]1O | 317 ± 2 | -59 ± 2 |  |

# C=CC(=S)C=C.O=C1CNC1F

| product | barrier (kJ/mol) | reaction energy (kJ/mol) | kind |
|---|---|---|---|
| C=C/C(S)=C/CN1CC(=O)C1F | 35 ± 4 | -78 ± 4 | addition |
| C=CC1=CC[C@]2(CN[C@H]2F)OS1 | 77 ± 4 | -86 ± 4 | [4+2] cycloaddition |

# O=C(C[SiH3])NCc1cccs1

| product | barrier (kJ/mol) | reaction energy (kJ/mol) | kind |
|---|---|---|---|
| O/C(C[SiH3])=N/Cc1cccs1 | 202 ± 3 | +53 ± 3 | [1,3] hydrogen shift |
| O=C(C[SiH3])N1CC12CC=CS2 | 304 ± 3 | +153 ± 3 |  |
| C=NC(=O)C[SiH3].c1ccsc1 | 325 ± 3 | +139 ± 3 |  |
| C[SiH3].O=C=NCc1cccs1 | 355 ± 3 | +75 ± 3 |  |
| C#CCC(=S)CNC(=O)C[SiH3] | 382 ± 3 | +207 ± 3 |  |

# CC1CSCC1=C=CO

| product | barrier (kJ/mol) | reaction energy (kJ/mol) | kind |
|---|---|---|---|
| CC1CSC/C1=C/C=O | 205 ± 3 | -97 ± 3 | [1,3] hydrogen shift |
| C=C(/C=C\O)C(C)C=S | 286 ± 9 | +6 ± 3 |  |
| C#CC1=C(C)CSC1.O | 289 ± 3 | +29 ± 3 | loss of water |
| C#CC1=CSCC1C.O | 291 ± 3 | +33 ± 3 | loss of water |
| C=C(/C=C/O)C(C)C=S | 292 ± 9 | +3 ± 3 |  |
| CCCSCC#CC=O | 349 ± 3 | +57 ± 3 |  |